Dissociation: 6 computed examples (gas phase, no zero-point energy; products in contact; closed-shell steps only)

(barrier, reaction energy; eV)
C=CNC(Br)(C=N)[SiH2]O → C=C/[NH+]=C(/C=N)[SiH2]O.[Br-]: 0.85 ± 0.03, 0.31 ± 0.03
CC/C(=C\OO)C(C)(N)Br → CC/C(=C\OO)C(C)=[NH2+].[Br-]: 0.49 ± 0.03, 0.07 ± 0.03
C=C(O)/N=C\ONS → C=C(O)/N=C\[O-].N=[SH+]: 1.17 ± 0.09, 0.54 ± 0.09
CO[C@]1(Cl)C(=O)[C@@H]2CCN1C2 → C[O-].O=C1C(Cl)=[N+]2CCC1C2: 3.62 ± 0.09, 3.51 ± 0.09
CCC(Br)(CN=C=O)NC → CC/C(CN=C=O)=[NH+]/C.[Br-]: 0.85 ± 0.03, 0.44 ± 0.03
CN[C@H](C)[C@@](N)(S)N=O → CNC(C)C(N)=[N+]=O.[SH-]: 1.94 ± 0.09, 1.72 ± 0.09